Isomers by computed energy, eV (electronic energies, gas phase; best shapes found; machine-learned potential)

BN(C#CNC)CC < CC[N+]1=C2[BH-]1C2NC < BN([C]/C=N\C)CC
0.00, 0.88 ± 0.02, 1.10 ± 0.02

---

C=C(N)C(=O)S < C=C(N)C(O)=S < CC(=[NH2+])C(=O)[S-] < NC1=C(S)OC1 < N=C1CC1(O)S
0.00, 0.08 ± 0.02, 0.32 ± 0.02, 1.78 ± 0.02, 1.85 ± 0.02

---

C/C=C/C(O)CO < CCC(C=O)OC < CC[C@H]1OC[C@@H]1O
0.00, 0.11 ± 0.01, 0.43 ± 0.01

---

C#CC(=C)C(C)=O < CC1=C(C=C=O)C1 < C=C1C=[C-][O+]=C1C
0.00, 0.79 ± 0.02, 1.74 ± 0.01